Easiest computed reactions found for Cc1ccc(CN=C=S)cc1, by partner (gas phase, electronic energies; relative to separate molecules)

| partner | products | barrier (kcal/mol) | reaction energy (kcal/mol) |
|---|---|---|---|
| 1,3-butadiene | C/C=C\Cc1cc(C)ccc1CN=C=S | 44.9 ± 2.3 | -23.6 ± 1.1 |
| silane | Cc1ccc(C/N=C/S[SiH3])cc1 | 41.8 ± 0.8 | -24.8 ± 0.8 |
| hydroxylamine | Cc1ccc(C/N=C(/S)ON)cc1 | 39.4 ± 0.9 | 2.1 ± 0.9 |
| methyl hydroperoxide | COOC(=S)NCc1ccc(C)cc1 | 36.1 ± 1.0 | -18.2 ± 1.0 |